Lowest calculated barriers found (gas phase, no zero-point energy; reactants and products apart)

C=CC(C#N)/N=C(/C)[SiH3]

| product | barrier (eV) | reaction energy (eV) | kind |
|---|---|---|---|
| CC1=NC(C#N)CC[SiH2]1 | 1.95 ± 0.03 | -1.32 ± 0.03 |  |
| [C-]#[N+][SiH2]/C(C)=N\C=C/C | 2.33 ± 0.03 | -0.74 ± 0.03 |  |
| C=CC1C=N[SiH2]C(C)=N1 | 2.61 ± 0.03 | -0.88 ± 0.03 |  |
| C=C/C=N/C(=C)[SiH3].[C-]#[NH+] | 2.65 ± 0.03 | +1.43 ± 0.03 |  |
| C=CC1=NC(C)([SiH3])N=C1 | 2.80 ± 0.03 | -0.85 ± 0.03 |  |
| C=CC1(/N=C(/C)[SiH3])C=N1 | 2.83 ± 0.03 | +1.43 ± 0.03 |  |
| C#C.CC([SiH3])/N=C\C#N | 3.07 ± 0.03 | +1.62 ± 0.03 | loss of acetylene |

CCCCC(=O)C(=O)N=O

| product | barrier (eV) | reaction energy (eV) | kind |
|---|---|---|---|
| CCC1CC(=O)C(=O)[NH+]1[O-] | 1.89 ± 0.09 | -0.35 ± 0.09 |  |
| CCC/C=C(\O)C(=O)N=O | 3.22 ± 0.09 | -0.02 ± 0.09 | [1,3] hydrogen shift |

C/N=C(\C)C(C)C(=O)O

| product | barrier (eV) | reaction energy (eV) | kind |
|---|---|---|---|
| C/C=C(\C)NC.O=C=O | 0.74 ± 0.03 | +0.02 ± 0.03 | loss of carbon dioxide |
| C/C=C(/C)NC.O=C=O | 0.79 ± 0.03 | +0.05 ± 0.03 | loss of carbon dioxide |
| CN/C(C)=C(/C)C(=O)O | 2.36 ± 0.03 | -0.13 ± 0.03 | [1,3] hydrogen shift |
| C/N=C(\C)C(C)=C=O.O | 3.53 ± 0.03 | +1.48 ± 0.03 | loss of water |

CC1=C(Cl)CC=N1

| product | barrier (eV) | reaction energy (eV) | kind |
|---|---|---|---|
| CC1=NCC=C1Cl | 1.25 ± 0.02 | -0.13 ± 0.02 | [1,5] hydrogen shift |
| CC1=NC=CC1Cl | 1.50 ± 0.02 | +0.10 ± 0.02 | [1,5] hydrogen shift |

C/C=C/SC(=O)Br

| product | barrier (eV) | reaction energy (eV) | kind |
|---|---|---|---|
| C/C=C/C(=O)SBr | 2.04 ± 0.03 | +0.01 ± 0.02 |  |
| C/C=C/OC(=S)Br | 2.76 ± 0.02 | +0.84 ± 0.02 | [1,3] shift of a group |

CC(=N)N=S.OC1(P)C=C1S

| product | barrier (eV) | reaction energy (eV) | kind |
|---|---|---|---|
| C/C(N)=N/SOC1(P)C=C1S | -0.25 ± 0.09 | -1.72 ± 0.09 | addition |